Isomers, calculated energies in kcal/mol (electronic energies, gas phase; best shapes found; ±0.5 kcal/mol)

| isomer | energy |
|---|---|
| CC1(C)SC1(C)Cl | 0.0 |
| C=C(S)C(C)(C)Cl | 2.9 |
| C=C(Cl)C(C)(C)S | 5.2 |
| CC1(C)CC1(S)Cl | 13.6 |